Calculated reaction energies (gas phase, electronic energies; reactants and products apart; closed-shell steps only)

reaction, reaction energy (kcal/mol)
C=C1CCOC(OC)C1=O -> C=C1CCOC=C1O.C=O | 21.2 ± 0.5
C=C1CCOC(OC)C1=O -> C=C(CC=O)/C(O)=C/OC | 9.5 ± 0.4
C=C1CCOC(OC)C1=O -> C=C(CC=O)/C(O)=C\OC | 15.4 ± 0.4
C=C1CCOC(OC)C1=O -> C.C=C1CCOC(=O)C1=O | -8.1 ± 0.4
C=C1COC1N.CB(N)NS -> CB(N)NSC[C@@H]1CO[C@@H]1N | -30.6 ± 0.8
C=C1COC1N.CB(N)NS -> CB(N)N(S)C[C@@H]1CO[C@@H]1N | -17.6 ± 0.8
C=NC1OC1=C.CCBO -> C=[N+]=CC(=C)O[BH-](O)CC | -2.3 ± 0.7
C=NC1OC1=C.CCBO -> C=N[C@@H]1O[C@H]1COBCC | -18.6 ± 0.7
C=C=C=C(N)N.CC1CP1C=S -> C=C=C=C(N)NP1CS1.C=CC | -20.6 ± 0.8
C=C1CC1C#N.O=C=C1N=C[C]N1 -> C[C@@]1([C@H](C#N)N=C=C=O)C[C@H]1C#N | -42.3 ± 0.9
N=C(C#CO)C(=O)O -> NC(=C=C=O)C(=O)O | -28.9 ± 0.6
N=C(C#CO)C(=O)O -> N=C=C=CO.O=C=O | -13.4 ± 0.6
N=C(C#CO)C(=O)O -> N=C(C=C=O)C(=O)O | -37.0 ± 0.6
CCOCC(S)C(C)(C)F -> CCOCC(S)=C(C)C.F | 16.0 ± 0.7
CCOCC(S)C(C)(C)F -> C=C(S)C(C)(C)F.CCO | 14.8 ± 0.7
CCOCC(S)C(C)(C)F -> CC(C)F.CCOCC=S | 25.9 ± 0.7
CCOCC(S)C(C)(C)F -> C=C(C)F.CCOCCS | 25.7 ± 0.7
CCOCC(S)C(C)(C)F -> C.CCOC/C(S)=C(\C)F | 22.8 ± 0.7
FC1(F)CCCN1 -> F.FC1=NCCC1 | 14.7 ± 0.5
FC1(F)CCCN1 -> F.FC1=CCCN1 | 27.2 ± 0.5
FC1(F)CCCN1 -> F.F[C@@]12C[C@@H]1CN2 | 59.3 ± 0.5
FC1(F)CCCN1 -> FC1(F)C[CH-]C[NH2+]1 | 80.2 ± 0.5
FC1(F)CCCN1 -> N=C(F)CCCF | 11.0 ± 0.5
FC1(F)CCCN1 -> C=NC(F)(F)CC | 15.1 ± 0.5
FC1(F)CCCN1 -> CCCN=C(F)F | 17.3 ± 0.5
C#CSC1(C)CO1 -> CC(=O)CC=C=S | -41.6 ± 0.5
C#CSC1(C)CO1 -> CC1=[S+][C-]=COC1 | 14.1 ± 0.6
C#CSC1(C)CO1 -> C#C[S+]1OC[C-]1C | 37.2 ± 0.5
C#CSC1(C)CO1 -> C#CSCC(C)=O | -25.3 ± 0.5
C#CSC1(C)CO1 -> C=C1CO1.C=C=S | 17.9 ± 0.5
C#CSC1(C)CO1 -> C#CSC(=C)CO | -8.8 ± 0.5
C/C=C1\OS1.C/N=C(\F)CF -> C=N[C@@](F)(CF)[C@]1(CC)OS1 | -27.7 ± 0.8
O=C1CC1C(=O)N=C=S -> O=C=C/C=C(\O)N=C=S | -7.4 ± 0.6
O=C1CC1C(=O)N=C=S -> O=C/C=C/C(=O)N=C=S | -20.1 ± 0.6
O=C1CC1C(=O)N=C=S -> N=C=S.O=C=C1CC1=O | 31.7 ± 0.6
O=C1CC1C(=O)N=C=S -> O=C1C/C1=C(/O)N=C=S | 20.2 ± 0.6
F[C@@H]1CN[C@@H](/C=C\Br)S1 -> FC(S)C/N=C/C=C\Br | 8.8 ± 0.6
F[C@@H]1CN[C@@H](/C=C\Br)S1 -> Br/C=C\C1NC=CS1.F | 11.3 ± 0.6
F[C@@H]1CN[C@@H](/C=C\Br)S1 -> F[C@@H]1C[NH2+][C@@H](/[C-]=C\Br)S1 | 55.8 ± 0.7
F[C@@H]1CN[C@@H](/C=C\Br)S1 -> FC(=S)CN/C=C\CBr | 4.7 ± 0.7
F[C@@H]1CN[C@@H](/C=C\Br)S1 -> N=CC(F)S/C=C\CBr | 9.4 ± 0.7
F[C@@H]1CN[C@@H](/C=C\Br)S1 -> C=C(Br)[C@@H]1NC[C@@H](F)S1 | -3.3 ± 0.6